Loss of carbon monoxide, calculated barrier and reaction energy (gas phase, no zero-point energy; products apart; closed-shell steps only; ±0.03 eV)

(barrier, reaction energy; eV)
O=C(Cl)/C(F)=C1/CC1F | F/C(Cl)=C1\CC1F.[C-]#[O+] | 2.92 | 0.47
NP1CCSC1C(=O)[SiH3] | NP1CCSC1[SiH3].[C-]#[O+] | 2.27 | -0.17
CCCOC(=O)C(C)(C)F | CCCOC(C)(C)F.[C-]#[O+] | 4.35 | 0.62
C/C(=N/N)C1(Br)COC1=O | C/C(=N/N)C(Br)C=O.[C-]#[O+] | 3.51 | 0.25
O=C1CN(C(=O)CF)C1=O | O=C/C=N/C(=O)CF.[C-]#[O+] | 3.12 | 0.70
CC(=O)C(F)(Br)C=O | C/C(O)=C(\F)Br.[C-]#[O+] | 1.96 | 0.36
C[C@H](C(=O)Cl)[C@@H]1CO1 | C[C@H](Cl)[C@@H]1CO1.[C-]#[O+] | 3.47 | 0.42
C=NC(C)CSC=O | C=NC(C)CS.[C-]#[O+] | 2.63 | 0.19
CCCOC1(C(=O)Cl)CC1 | CCCOC1(Cl)CC1.[C-]#[O+] | 3.07 | 0.50